Computed reactions and their energies (gas phase, no zero-point energy; relative to the pair in contact; products in contact; from a machine-learned potential)

C[C:3]#[O+].OCCC1=[CH:1][CH2:2]1 → C[C:3](=O)[CH+:1]C(CCO)=[CH2:2] (two become one): broken C1–C2; formed C1–C3; ΔE = -1.02 ± 0.02 eV

O=[N+]([O-])C[C:1](OO)=[O:2].[O-][N+:4](=[CH2:3])[O-:5] → O=[N+]([O-])C[C:1](OO)([O:2][CH2:3][N:4]=O)[O-:5] (two become one): broken N4–O5; formed C1–O5, O2–C3; ΔE = -0.16 ± 0.04 eV

F[C:1](F)(c1ccc(C2=CC2)cc1)[F:2].[NH4+:3] → F[C+:1](F)c1ccc(C2=CC2)cc1.[FH:2].[NH3:3] (loss of ammonia): broken C1–F2, N3–H4; formed F2–H4; ΔE = 0.76 ± 0.05 eV

C1=C(c2ccnc[cH:1]2)C1.C[O-:2] → C1=CC(C2=CC2)=[C:1]=C[N-]1.C[OH:2] (hydrogen transfer between molecules): broken C1–H3; formed H3–O2; ΔE = 0.21 ± 0.03 eV

C1=C(c2ccn[cH:1]c2)C1.C[O-:2] → C1=C(c2ccn[c-:1]c2)C1.C[OH:2] (hydrogen transfer between molecules): broken C1–H3; formed H3–O2; ΔE = 0.59 ± 0.03 eV

C[O-:3].c1cc(C2=[CH:1][CH2:2]2)ccn1 → C[O:3][CH2:2]C(c1ccncc1)=[CH-:1] (two become one): broken C1–C2; formed C2–O3; ΔE = -0.89 ± 0.03 eV

C1[CH:1]=[CH:2]1.O=P(O)([O-:3])[OH:4] → O=P(O)([O:3][CH:2]1C[CH2:1]1)[O-:4] (addition): broken O4–H5; formed C1–H5, C2–O3; ΔE = -1.39 ± 0.02 eV

C1=[CH:1][CH2:2]1.[O-]P(O)(O)=[O:3] → O=P(O)(O)[O:3]/[CH:1]=C/[CH2-:2] (two become one): broken C1–C2; formed C1–O3; ΔE = 0.35 ± 0.02 eV

[NH2+]=[CH2:2].c1csc(C2=[CH:1]C2)c1 → N[CH2:2][CH:1]1C/C1=C1\C=CC=[S+]1 (addition): formed C1–C2; ΔE = -1.08 ± 0.03 eV

C1=C(c2cc[cH:1]s2)C1.[NH2+]=[CH2:2] → N[CH2:2][CH:1]1C=CC(C2=CC2)=[S+]1 (addition): formed C1–C2; ΔE = -0.14 ± 0.03 eV

FC(F)C1=[CH:1][CH2:2]1.[NH4+:3] → FC(F)C(=[CH2:1])[CH2+:2].[NH3:3] (exchange): broken C1–C2, N3–H4; formed C1–H4; ΔE = 0.41 ± 0.02 eV

C=C[O-:2].C[C:1]#CC1=CC1 → C=C[O:2]/[C:1](C)=[C-]\C1=CC1 (addition): formed C1–O2; ΔE = 0.12 ± 0.02 eV

C[C:1]#CC1=CC1.[O-]C=[CH2:2] → C/[C:1](=[C-]/C1=CC1)[CH2:2]C=O (addition): formed C1–C2; ΔE = -0.52 ± 0.02 eV

C=C[O-:2].CC#[C:1]C1=CC1 → C=C[O:2]/[C:1](=[C-]\C)C1=CC1 (addition): formed C1–O2; ΔE = 0.73 ± 0.02 eV

C=C[O-:4].C[C:3]#C[C:1]1=C[CH2:2]1 → C=C[O:4][C:3](C)=C=[C-:1]C=[CH2:2] (two become one): broken C1–C2; formed C3–O4; ΔE = -0.80 ± 0.02 eV